Isomers by computed energy, kcal/mol (gas phase, no zero-point energy; best shapes found; from a machine-learned potential, ±0.6 kcal/mol)

CC(=[N+]=[N-])S(C)(=O)=O < C=C(N=N)S(C)(=O)=O < CC1(N=N)CS1(=O)=O < CN=[N+]=C(C)S(=O)[O-] < C=S(=O)(O)C(C)=[N+]=[N-]
0.0, 13.1, 31.4, 34.6, 47.3

---

S[C@H]1CCC[C@H](Cl)O1 < S[C@H]1CC[C@H](Cl)CO1 < S[C@H]1CC[C@H](CCl)O1 < CCC(CCl)OC=S < OC(CCl)C/C=C\S < OC(CCl)CCC=S < OC(S)CC/C=C/Cl
0.0, 2.6, 3.9, 11.1, 13.1, 15.1, 17.1